Lowest calculated barriers found (electronic energies, gas phase)

{
  "reactant": "C=C(C)/C(C)=C(/C)C=O",
  "reactions_kcal_mol": [
    {
      "product": "CC1=COCC(C)=C1C",
      "barrier": 23.5,
      "reaction_energy": -3.0,
      "error": 0.4,
      "type": "ring closure (ring of 6)"
    },
    {
      "product": "CC1=CO[C@@]2(C)C[C@@]12C",
      "barrier": 47.6,
      "reaction_energy": 5.3,
      "error": 2.0
    },
    {
      "product": "CC(=C=O)[C@@]1(C)C[C@@H]1C",
      "barrier": 59.3,
      "reaction_energy": 11.6,
      "error": 2.0
    },
    {
      "product": "C=C=C(C)/C(C)=C\\OC",
      "barrier": 88.8,
      "reaction_energy": 33.8,
      "error": 0.4,
      "type": "[1,5] shift of a group"
    }
  ]
}